Computed reactions, easiest found (gas phase, electronic energies; relative to separate molecules; closed-shell steps only)

reactant: C/N=C/c1ccncc1.c1ccoc1
product: C/N=C/C1=C[C@H]2N=C[C@@H]1[C@H]1OC=C[C@H]12
barrier: 144 ± 4 kJ/mol
reaction energy: +25 ± 4 kJ/mol

reactant: C/N=C/c1ccncc1.c1ccoc1
product: C=N[C@H](c1ccncc1)[C@@H]1C=COC1
barrier: 174 ± 4 kJ/mol
reaction energy: -4 ± 4 kJ/mol

reactant: C/N=C/c1ccncc1.c1ccoc1
product: C/N=C/C12C=CN(C=C1)[C@H]1OC=C[C@H]12
barrier: 213 ± 4 kJ/mol
reaction energy: +123 ± 4 kJ/mol

reactant: C/N=C/c1ccncc1.c1ccoc1
product: C/N=C/C1=CCN=CC1c1ccco1
barrier: 214 ± 4 kJ/mol
reaction energy: +20 ± 4 kJ/mol

reactant: C/N=C/c1ccncc1.c1ccoc1
product: C/N=C/c1ccnc(C2C=CCO2)c1
barrier: 238 ± 4 kJ/mol
reaction energy: -30 ± 4 kJ/mol


reactant: C=NC.c1ccoc1
product: CN1C[C@H]2C=C[C@@H]1O2
barrier: 109 ± 2 kJ/mol
reaction energy: -14 ± 2 kJ/mol

reactant: C=NC.c1ccoc1
product: C=NCC1CC=CO1
barrier: 158 ± 2 kJ/mol
reaction energy: -33 ± 2 kJ/mol

reactant: C=NC.c1ccoc1
product: C=NCC1C=COC1
barrier: 176 ± 2 kJ/mol
reaction energy: -27 ± 2 kJ/mol

reactant: C=NC.c1ccoc1
product: C/N=C\C1C=CCO1
barrier: 219 ± 2 kJ/mol
reaction energy: -11 ± 2 kJ/mol


reactant: C/N=C/COC.c1ccoc1
product: COC[C@H]1[C@@H]2C=C[C@@H](O2)N1C
barrier: 106 ± 3 kJ/mol
reaction energy: -16 ± 3 kJ/mol

reactant: C/N=C/COC.c1ccoc1
product: C=N[C@H](COC)[C@H]1C=COC1
barrier: 179 ± 3 kJ/mol
reaction energy: -22 ± 3 kJ/mol

reactant: C/N=C/COC.c1ccoc1
product: C=N[C@H](COC)[C@@H]1C=COC1
barrier: 183 ± 3 kJ/mol
reaction energy: -20 ± 3 kJ/mol

reactant: C/N=C/COC.c1ccoc1
product: COC[C@H]1[C@H]2C=CO[C@H]2N1C
barrier: 328 ± 3 kJ/mol
reaction energy: -12 ± 3 kJ/mol


reactant: C=NCc1cccs1.c1ccoc1
product: C1=COC(C/N=C/c2cccs2)C1
barrier: 138 ± 4 kJ/mol
reaction energy: -68 ± 4 kJ/mol

reactant: C=NCc1cccs1.c1ccoc1
product: C=NC[C@]12SC=C[C@H]1[C@@H]1C=C[C@H]2O1
barrier: 146 ± 4 kJ/mol
reaction energy: +17 ± 4 kJ/mol

reactant: C=NCc1cccs1.c1ccoc1
product: C1=CC(C/N=C/c2cccs2)CO1
barrier: 156 ± 4 kJ/mol
reaction energy: -62 ± 4 kJ/mol

reactant: C=NCc1cccs1.c1ccoc1
product: C=NCc1sccc1C1C=CCO1
barrier: 234 ± 4 kJ/mol
reaction energy: -19 ± 4 kJ/mol


reactant: C=NC.NN
product: CNCNN
barrier: 183 ± 2 kJ/mol
reaction energy: -74 ± 2 kJ/mol


reactant: C=NCC#N.NN
product: C=NCC(=N)NN
barrier: 199 ± 2 kJ/mol
reaction energy: -76 ± 2 kJ/mol


reactant: C=NCc1ccncc1.NN
product: NNCNCc1ccncc1
barrier: 169 ± 3 kJ/mol
reaction energy: -80 ± 3 kJ/mol

reactant: C=NCc1ccncc1.NN
product: C=NCC1(NN)C=CN=CC1
barrier: 241 ± 3 kJ/mol
reaction energy: +43 ± 3 kJ/mol

reactant: C=NCc1ccncc1.NN
product: C=NCC1=CC=NC(NN)C1
barrier: 241 ± 3 kJ/mol
reaction energy: +29 ± 3 kJ/mol


reactant: CC/C=N/C.NN
product: CCC(NC)NN
barrier: 182 ± 2 kJ/mol
reaction energy: -62 ± 2 kJ/mol